Calculated relative energies of isomers, kJ/mol (electronic energies, gas phase; best shapes found; ±2 kJ/mol)

| isomer | energy |
|---|---|
| FCC1=CCCCO1 | 0 |
| O=CCC/C=C/CF | 27 |
| C=COC(C=C)CF | 108 |
| C=C[C-](CF)/[O+]=C\C | 266 |